Calculated reactions, lowest barriers found (gas phase, no zero-point energy; closed-shell steps only; machine-learned potential, ±0.6 kcal/mol)

reaction, barrier, reaction energy (kcal/mol)
C=C1SCNOC1NC>>CN/C=C(\C)SCN=O  40.5  +12.2
C=C1SCNOC1NC>>C=NOC(NC)C(C)=S  46.3  +5.1
C=C1SCNOC1NC>>C=C(SC=N)C(O)NC  73.1  -29.0